[4+2] cycloaddition: 10 computed examples (gas phase, no zero-point energy; relative to separate molecules)

(barrier, reaction energy; eV)
C=Cc1ccc(Cl)cc1.C=P>>ClC1=CC2CPCC=C2C=C1  0.64 ± 0.03  -0.84 ± 0.03
C1=CCC=C1.C=Cc1cccs1>>C1=C[C@@H]2C[C@H]1C[C@H]2c1cccs1  0.78 ± 0.04  -1.08 ± 0.04
C=CC(=O)O.C=CC=C>>O=C(O)C1CC=CCC1  0.80 ± 0.02  -1.89 ± 0.02
C=CP(C)C.c1ccoc1>>CP(C)[C@@H]1C[C@H]2C=C[C@@H]1O2  0.97 ± 0.03  -0.54 ± 0.03
C=C.C=CC(=C)OC>>COC1=CCCCC1  1.10 ± 0.01  -1.95 ± 0.01
C=CC(=C)C.C=CC(C)C>>CC1=CCCC(C(C)C)C1  1.28 ± 0.02  -1.86 ± 0.02
C=C[SiH3].Oc1ccccc1>>OC1=C[C@@H]2C=C[C@H]1[C@H]([SiH3])C2  1.45 ± 0.03  0.10 ± 0.03
C=CBr.Nc1ccccc1>>N[C@]12C=C[C@H](C=C1)[C@@H](Br)C2  1.51 ± 0.03  0.07 ± 0.03
C=Cc1ccco1.c1ccncc1>>C1=C[C@@H]2[C@H](C=N1)CC=C1OC=C[C@H]12  1.74 ± 0.04  0.37 ± 0.04
C=CC=C.C=COC(C)=O>>C=COC1(C)CC=CCO1  1.78 ± 0.02  -0.44 ± 0.02